Calculated relative energies of isomers, kJ/mol (electronic energies, gas phase; best shapes found)

COC1B(C)NC1=O < COC(=C=O)B(C)N < COC#COB(C)N < COC1(C=O)NB1C
0, 11 ± 2, 72 ± 2, 128 ± 2

---

C=C1CCC(=O)C1C(C)C < C#CCC/C(O)=C/C(C)C < C=C1CC1/C(O)=C/C(C)C
0, 168 ± 2, 189 ± 2

---

CS(=O)(=O)C/C(O)=C\C1CCC1 < CS(=O)(=O)[C@@H]1[C@H](O)[C@H]1C1CCC1 < C=S(=O)(O)C/C(O)=C\C1CCC1
0, 47 ± 4, 200 ± 4

---

CC(=O)CC(F)(F)F < C/C(O)=C\C(F)(F)F < C=C(O)CC(F)(F)F
0, 41 ± 2, 43 ± 2

---

O=C(CS)Cc1ccccc1 < O/C(=C/S)Cc1ccccc1 < OC1=CS[C@@H]2C=CC=C[C@@H]2C1
0, 42 ± 3, 112 ± 3

---

C=CC(C)(Cl)CCl < C=CCC(C)(Cl)Cl < C=CC(Cl)(Cl)CC < C[C@@]1(Cl)C[C@@H]1CCl
0, 3 ± 2, 13 ± 2, 26 ± 2

---

NC1=CCCSC1=O < N=C1CCCSC1=O < NC1=CCC(S)C1=O < C=C/C=C(/N)C(O)=S < C=C/C=C(/N)C(=O)S < N/C(C=O)=C/CC=S < NC1=C([O-])[S+]=CCC1 < N=C1[C@@H]2CCS[C@]12O
0, 11 ± 2, 13 ± 2, 86 ± 2, 89 ± 2, 125 ± 2, 177 ± 9, 190 ± 2

---

CCNC(C)(C)N=C=O < CCN1OC(=N)CC1C < CCN(OC#N)C(C)C
0, 162 ± 3, 257 ± 3

---

C=C(C)/C(Cl)=N/C=N/C < C=C(C)/C(Cl)=N/C1CN1 < C=[NH+][CH-]/N=C(\Cl)C(=C)C
0, 50 ± 3, 92 ± 3

---

C=C/C=C(/CN=C)[SiH2]F < F[C@@]12CNC[C@@H]1C=C[SiH2]2 < C=NCC1C=C(F)[SiH2]C1 < C=NCC1(F)C=CC[SiH2]1
0, 79 ± 3, 130 ± 3, 131 ± 3